Isomers, calculated energies in kcal/mol (gas phase, electronic energies; best shapes found; machine-learned potential, ±0.5 kcal/mol)

| isomer | energy |
|---|---|
| CS/N=C(\N)C(C)C | 0 |
| CCC/C(N)=N/SC | 1 |
| CSN[C@]1(N)C[C@H]1C | 25 |

---

| isomer | energy |
|---|---|
| C=C1CCCB1Cl | 0 |
| C=C1CCB(Cl)C1 | 0 |
| C=C1CCB1CCl | 53 |
| C=C1CC1BCCl | 67 |
| C=C(B=CCl)CC | 71 |
| C=CC/C=B\CCl | 73 |
| C=CC/C=B/CCl | 75 |
| C=CCC/B=C\Cl | 75 |